Loss of water, calculated barrier and reaction energy (gas phase, no zero-point energy; reactants and products apart; closed-shell steps only)

barrier, reaction energy in kcal/mol
NC(O)c1ccccc1 | N=Cc1ccccc1.O | 52.3 ± 0.7 | 9.0 ± 0.6
CC1=C(Cl)C(N)N1O | CC1=NC1(Cl)C=N.O | 53.2 ± 0.6 | -15.0 ± 0.6
C=C(O)/N=C(\C)C(=O)C(C)O | C=C=NC(=C)C(=O)C(C)O.O | 59.5 ± 0.8 | 27.6 ± 0.8
CO[C@@](O)(CCO)[C@@H](F)S | CO/C(=C/CO)C(F)S.O | 72.2 ± 0.7 | 21.3 ± 0.7
N#C/C=C\CC(=O)O | N#C/C=C\C=C=O.O | 73.0 ± 0.6 | 31.7 ± 0.6
COO.N#C/C=C/C(F)F | C=O.N#C/C=C/C(F)F.O | 78.8 ± 2.1 | -50.9 ± 0.7